Calculated reactions, lowest barriers found (gas phase, electronic energies; relative to separate molecules; products apart, ions in contact; closed-shell steps only; from a machine-learned potential)

product, barrier, reaction energy (kJ/mol)

# NC(O)C=O.O=CS
N[C@@H](O)[C@@H](O)OC=S	39 ± 2	-54 ± 2  (addition)
O=C[C@@H](O)N[C@@H](O)S	159 ± 3	-14 ± 2  (addition)
N/C(O)=C/OC(O)S	165 ± 2	2 ± 2  (addition)


# C=C1[SiH2]C1F.CN1NC1C=N
CN1N[C@@H]1[C@H](N)CC1=C(F)[SiH2]1	132 ± 3	-137 ± 3  (addition)
CN1NC1CNCC1=C(F)[SiH2]1	149 ± 4	-95 ± 3  (addition)
C=C([C@@H](F)[SiH3])N1[C@@H](C=N)N1C	192 ± 3	-176 ± 3


# CS[SiH2]C(S)=C1CC1
C1S[SiH2][C-](C2CC2)[SH+]1	210 ± 9	105 ± 2
CS[SiH2]C(=S)C1=CC1.[H][H]	298 ± 2	205 ± 2  (loss of hydrogen)


# C=C(C)OC#CC(=O)NC
CNC(=O)C1=[C-][O+]=C(C)C1	173 ± 3	33 ± 3  (ring closure (ring of 5))
C=C=C.CNC(=O)C=C=O	185 ± 3	-9 ± 3
C=C(C)OC=C=C=O.C=N	223 ± 3	105 ± 3
C=C1CC(C(=O)NC)[C]O1	241 ± 3	-1 ± 3
C=C(C)OC(=C=C=O)NC	274 ± 3	-44 ± 3  ([1,5] shift of a group)
C#COC(=C)C.CN=C=O	281 ± 3	80 ± 3


# C[C@@H]1CC[C@@](C)(OCO)C1
C=O.C[C@@H]1CC[C@@](C)(O)C1	190 ± 2	64 ± 2  (loss of formaldehyde)


# CSS/C=C(F)\C=C/F
C=S.F/C=C\C(F)C=S	207 ± 3	154 ± 3
CSS[C@@H]1C(F)=C[C@H]1F	212 ± 3	19 ± 3  (ring closure (ring of 4))
CSC(F)/C=C(\F)C=S	226 ± 9	20 ± 3  ([1,5] shift of a group)


# COC[NH2+]CN(C)C
COCNC[NH+](C)C	83 ± 2	-66 ± 2  ([1,3] hydrogen shift)
C=O.C=[NH+]CN(C)C.[H][H]	295 ± 3	156 ± 2


# CCC1(F)NCN=C1N
CCC1=NCN=C1N.F	146 ± 3	18 ± 3  (loss of hydrogen fluoride)
C=NC(N)(F)C(=N)CC	192 ± 3	87 ± 3
CCC1(F)NCNC1=N	236 ± 3	17 ± 3  ([1,3] hydrogen shift)
C=C.NC1=C(F)NCN1	319 ± 3	226 ± 3  (loss of ethylene)
CCC1=NCNC1(N)F	347 ± 3	15 ± 3
C=NC(F)(CC)C(=N)N	358 ± 3	50 ± 3
CCC(F)NCN=C=N	419 ± 3	88 ± 3


# C=NCC(=O)C(=O)CC=O
O=C/C=C1\OCNCC1=O	147 ± 3	-32 ± 3
C=NCC1(O)OC=CC1=O	166 ± 3	-36 ± 3
O=CCC(=O)C1C=NCO1	215 ± 3	-34 ± 3
C=NCC(=O)C(=O)/C=C/O	254 ± 3	5 ± 3  ([1,3] hydrogen shift)
C=NCC(=O)/C(O)=C\C=O	267 ± 3	2 ± 3  ([1,3] hydrogen shift)
C=N/C=C(/O)C(=O)CC=O	289 ± 3	-18 ± 3  ([1,3] hydrogen shift)


# CSC(=S)CO.N=C=CC1C=C1
CS[C@@H](CO)S[C@@H](C#N)C1C=C1	76 ± 4	-143 ± 4  (addition)
CS/C(=C\O)SC(C=N)C1C=C1	175 ± 4	-99 ± 4  (addition)


# CCC(F)(F)CS
CC/C(F)=C\S.F	274 ± 2	97 ± 2  (loss of hydrogen fluoride)
C/C=C(\F)CS.F	274 ± 2	95 ± 2  (loss of hydrogen fluoride)
CC/C(F)=C/S.F	276 ± 2	91 ± 2  (loss of hydrogen fluoride)
C=C(F)CC.FS	385 ± 2	206 ± 2
CC(F)(CF)CS	419 ± 2	37 ± 2
FC1(F)CCSC1.[H][H]	429 ± 9	88 ± 2  (loss of hydrogen)
CCCC(F)(F)S	448 ± 2	20 ± 2
C=C(F)CS.CF	485 ± 2	161 ± 2  (loss of fluoromethane)


# CC(C)/C(N)=C(/O)CBr
C=C(O)C(=[NH2+])C(C)C.[Br-]	62 ± 3	57 ± 3  (dissociation)
C=C(O)C([NH3+])=C(C)C.[Br-]	321 ± 3	30 ± 3  (loss of bromide)
CC(C)C(N)=C=CBr.O	332 ± 3	127 ± 3  (loss of water)
C.C/C=C(N)/C(O)=C\Br	338 ± 9	96 ± 3  (loss of methane)
C.C/C=C(N)\C(O)=C\Br	362 ± 3	85 ± 3  (loss of methane)